Lowest calculated barriers found (gas phase, no zero-point energy; reactants and products apart; closed-shell steps only)

Reactant: C=C/C(=C/P)ONC
Product: C=CC(=O)CP.C=N
Barrier: 1.13 ± 0.02 eV
Reaction energy: -1.31 ± 0.02 eV

Reactant: C=C/C(=C/P)ONC
Product: C=CC(=O)C=P.CN
Barrier: 1.25 ± 0.09 eV
Reaction energy: -1.18 ± 0.02 eV

Reactant: CCC1C=NC1.CSc1ccco1
Product: CC[C@@H]1C=N[C@H]1[C@]1(SC)CC=CO1
Barrier: 1.54 ± 0.04 eV
Reaction energy: -0.49 ± 0.04 eV

Reactant: CCC1C=NC1.CSc1ccco1
Product: CC[C@@H]1C=N[C@H]1[C@@H]1C=CO[C@H]1SC
Barrier: 1.84 ± 0.04 eV
Reaction energy: -0.46 ± 0.04 eV

Reactant: CC(=O)CPCCO
Product: CC1(O)CP1CCO
Barrier: 2.44 ± 0.09 eV
Reaction energy: 0.46 ± 0.02 eV

Reactant: CC(=O)CPCCO
Product: CPCCOC(C)=O
Barrier: 2.93 ± 0.02 eV
Reaction energy: -0.57 ± 0.02 eV

Reactant: CC(=O)CPCCO
Product: C/C(O)=C/PCCO
Barrier: 2.96 ± 0.02 eV
Reaction energy: 0.30 ± 0.02 eV

Reactant: CC(=O)CPCCO
Product: C=CPCC(C)=O.O
Barrier: 3.11 ± 0.02 eV
Reaction energy: 0.57 ± 0.02 eV

Reactant: CC(=O)CPCCO
Product: C.C=PCCO.[C-]#[O+]
Barrier: 3.49 ± 0.02 eV
Reaction energy: 1.19 ± 0.02 eV

Reactant: CC(=O)CPCCO
Product: CC1CP(CCO)O1
Barrier: 3.52 ± 0.03 eV
Reaction energy: -0.03 ± 0.02 eV

Reactant: CC(=O)CPCCO
Product: C=O.CPCC(C)=O
Barrier: 4.10 ± 0.02 eV
Reaction energy: 0.71 ± 0.02 eV

Reactant: CC(=O)CPCCO
Product: CCOPCC(C)=O
Barrier: 4.31 ± 0.02 eV
Reaction energy: -0.41 ± 0.02 eV

Reactant: CCC1=NC1C.O=C/N=C1/CP1
Product: CCC1(OC/N=C2/CP2)N=C1C
Barrier: 1.93 ± 0.04 eV
Reaction energy: -0.30 ± 0.04 eV

Reactant: CCC1=NC1C.O=C/N=C1/CP1
Product: C[C@@H]1N=C1CC[C@@]1(/N=C\O)CP1
Barrier: 1.93 ± 0.04 eV
Reaction energy: -1.26 ± 0.04 eV

Reactant: O=C=C1SCC(F)S1
Product: C=CF.[O+]#CC(=S)[S-]
Barrier: 1.80 ± 0.03 eV
Reaction energy: 1.52 ± 0.03 eV

Reactant: O=C=C1SCC(F)S1
Product: F.O=C=C1SC=CS1
Barrier: 2.48 ± 0.02 eV
Reaction energy: 0.61 ± 0.02 eV

Reactant: O=C=C1SCC(F)S1
Product: O=C=C=[S+]CC(F)[S-]
Barrier: 2.56 ± 0.09 eV
Reaction energy: 2.41 ± 0.09 eV

Reactant: O=C=C1SCC(F)S1
Product: [O-]/C=C1/SC(F)C=[S+]1
Barrier: 2.99 ± 0.03 eV
Reaction energy: 0.59 ± 0.03 eV

Reactant: C=C(CBr)SCO
Product: C=O.CC(=S)CBr
Barrier: 1.55 ± 0.02 eV
Reaction energy: 0.67 ± 0.02 eV

Reactant: C=C(CBr)SCO
Product: C=C(S)CBr.C=O
Barrier: 2.26 ± 0.02 eV
Reaction energy: 0.81 ± 0.02 eV

Reactant: C=C(CBr)SCO
Product: OCCC(=S)CBr
Barrier: 2.84 ± 0.09 eV
Reaction energy: -0.15 ± 0.02 eV

Reactant: C=C(CBr)SCO
Product: BrCC1COCS1
Barrier: 3.12 ± 0.02 eV
Reaction energy: -0.45 ± 0.02 eV

Reactant: C=C(CBr)SCO
Product: C=C(O)CBr.C=S
Barrier: 3.15 ± 0.02 eV
Reaction energy: 0.97 ± 0.02 eV

Reactant: C[Si](C)(C)C1=NCC=C1
Product: C[Si](C)(C)C1=CCC=N1
Barrier: 1.22 ± 0.03 eV
Reaction energy: 0.00 ± 0.03 eV

Reactant: C[Si](C)(C)C1=NCC=C1
Product: C[Si](C)(C)c1ccc[nH]1
Barrier: 1.40 ± 0.03 eV
Reaction energy: -0.77 ± 0.03 eV

Reactant: C[Si](C)(C)C1=NCC=C1
Product: CC12C=CCN1[Si]2(C)C
Barrier: 3.81 ± 0.03 eV
Reaction energy: 0.81 ± 0.03 eV

Reactant: C#CS/C(=C/C)CCP
Product: CC1C=[C-][S+]=C1CCP
Barrier: 1.92 ± 0.03 eV
Reaction energy: 0.91 ± 0.03 eV

Reactant: C#CS/C(=C/C)CCP
Product: C=[C-]/[S+]=C(\C=C)CCP
Barrier: 2.19 ± 0.03 eV
Reaction energy: 1.28 ± 0.03 eV

Reactant: C#CS/C(=C/C)CCP
Product: C=C=S.CC#CCCP
Barrier: 2.35 ± 0.03 eV
Reaction energy: 0.82 ± 0.03 eV

Reactant: C#CC(Cl)OCC
Product: CCOC=C=CCl
Barrier: 1.85 ± 0.02 eV
Reaction energy: -0.12 ± 0.02 eV

Reactant: C#CC(Cl)OCC
Product: C=C=CCl.CC=O
Barrier: 2.14 ± 0.02 eV
Reaction energy: 0.20 ± 0.02 eV

Reactant: C#CC(Cl)OCC
Product: CCOC1C=C1Cl
Barrier: 2.37 ± 0.02 eV
Reaction energy: 0.69 ± 0.02 eV

Reactant: C#CC(Cl)OCC
Product: C#CC=O.CCCl
Barrier: 2.94 ± 0.02 eV
Reaction energy: 0.28 ± 0.02 eV

Reactant: C#CC(Cl)OCC
Product: C#CC(O)Cl.C=C
Barrier: 3.03 ± 0.02 eV
Reaction energy: 0.80 ± 0.02 eV

Reactant: C#CC(Cl)OCC
Product: C#CC(=O)Cl.CC
Barrier: 4.08 ± 0.09 eV
Reaction energy: -0.04 ± 0.02 eV

Reactant: C[C@@]1(F)NC[C@@H]1Cl
Product: CC1=NCC1Cl.F
Barrier: 2.03 ± 0.02 eV
Reaction energy: 0.56 ± 0.02 eV

Reactant: C[C@@]1(F)NC[C@@H]1Cl
Product: C=C1NCC1Cl.F
Barrier: 2.05 ± 0.02 eV
Reaction energy: 0.86 ± 0.02 eV

Reactant: C[C@@]1(F)NC[C@@H]1Cl
Product: CC1(F)C=CN1.Cl
Barrier: 3.14 ± 0.02 eV
Reaction energy: 1.10 ± 0.02 eV

Reactant: C[C@@]1(F)NC[C@@H]1Cl
Product: C=C(F)C(Cl)CN
Barrier: 3.19 ± 0.02 eV
Reaction energy: 0.03 ± 0.02 eV

Reactant: C[C@@]1(F)NC[C@@H]1Cl
Product: CC(=N)C(Cl)CF
Barrier: 3.73 ± 0.02 eV
Reaction energy: -0.27 ± 0.02 eV

Reactant: N/C(F)=C(/Cl)CO
Product: C=C(Cl)C(=N)F.O
Barrier: 1.47 ± 0.02 eV
Reaction energy: 0.08 ± 0.02 eV

Reactant: C=C=N[C@@H]1C[C@H]1S
Product: C=C/N=C/CC=S
Barrier: 2.04 ± 0.02 eV
Reaction energy: -0.63 ± 0.02 eV

Reactant: C=C=N[C@@H]1C[C@H]1S
Product: CC#N.SC1=CC1
Barrier: 2.22 ± 0.02 eV
Reaction energy: 0.65 ± 0.02 eV

Reactant: C=C=N[C@@H]1C[C@H]1S
Product: CC#N.SC1C=C1
Barrier: 2.28 ± 0.02 eV
Reaction energy: 0.76 ± 0.02 eV

Reactant: C=C=N[C@@H]1C[C@H]1S
Product: C=C1CC(S)C=N1
Barrier: 2.34 ± 0.09 eV
Reaction energy: -1.53 ± 0.02 eV

Reactant: C=C=N[C@@H]1C[C@H]1S
Product: C=C=NCCC=S
Barrier: 2.60 ± 0.02 eV
Reaction energy: -0.29 ± 0.02 eV

Reactant: C=C=N[C@@H]1C[C@H]1S
Product: C=C=NC(C)C=S
Barrier: 2.64 ± 0.02 eV
Reaction energy: -0.35 ± 0.02 eV

Reactant: C=C=N[C@@H]1C[C@H]1S
Product: C#C/N=C/C(C)S
Barrier: 3.28 ± 0.02 eV
Reaction energy: 0.06 ± 0.02 eV